Substituent effects on [R]CCS(C)=O ([1,3] hydrogen shift), computed (gas phase, electronic energies; lowest routes found; machine-learned potential)

R = fluoro: CS(=O)CCF → C[S+](O)[CH-]CF

R,barrier / kcal/mol,reaction energy / kcal/mol
bromo,47.2 ± 0.4,+24.0 ± 0.4
fluoro,47.6 ± 0.4,+24.7 ± 0.4
chloro,47.7 ± 0.4,+24.9 ± 0.4
cyano,49.5 ± 0.5,+27.4 ± 0.5
formyl,49.6 ± 0.5,+26.6 ± 0.5
amino,51.4 ± 0.5,+29.1 ± 0.4
carboxymethyl,51.4 ± 0.6,+28.7 ± 0.6
vinyl,51.8 ± 0.5,+28.8 ± 0.5
carboxy,52.1 ± 0.6,+26.2 ± 0.6
H,52.4 ± 0.4,+29.1 ± 0.4
4-methylphenyl,53.8 ± 0.8,+28.6 ± 0.8
acetyl,53.9 ± 0.6,+26.8 ± 0.6